Computed reactions and their energies (electronic energies, gas phase; reactants and products apart; closed-shell steps only; machine-learned potential, ±0.6 kcal/mol)

reaction, reaction energy (kcal/mol)
CCCC(F)(F)C#N>>CC/C=C(/F)C#N.F,16.1
CCCC(F)(F)C#N>>CC/C=C(\F)C#N.F,16.0
CCCC(F)(F)C#N>>C=CC.N=C=C(F)F,68.2
CCCC(F)(F)C#N>>CCCC1(F)N=C1F,38.5
CCCC(F)(F)C#N>>CC1CC(F)(F)[C]N1,29.9
CCCC(F)(F)C#N>>CCC=C(F)F.[C-]#[NH+],42.9
CCCC(F)(F)C#N>>N=C1CCCC1(F)F,-5.2
CCCC(F)(F)C#N>>C=C.CC(F)(F)C#N,26.0
CCCC(F)(F)C#N>>CCC(F)(F)CC#N,-10.8
CC(=O)N(N)P(C)O>>C=C(O)N(N)P(C)O,25.0
CC(=O)N(N)P(C)O>>C.CC(=O)N(N)P=O,9.8
CC(=O)N(N)P(C)O>>C=PN(N)C(C)=O.O,40.0
CC(=O)N(N)P(C)O>>C=PO.CC(=O)NN,36.1
CC(=O)N(N)P(C)O>>C=C([O-])[NH+](N)P(C)O,43.5
CC(=O)N(N)P(C)O>>CC=O.CP(O)N=N,43.1
C=C(C)[C@@H]1S[C@@H]1Cl>>C/C(=C/C=S)CCl,-4.7
C=C(C)[C@@H]1S[C@@H]1Cl>>C=C(C)/C=C(/S)Cl,0.8
C=C(C)[C@@H]1S[C@@H]1Cl>>C=C(C)/C(S)=C\Cl,0.4
C=C(C)[C@@H]1S[C@@H]1Cl>>C=C(C)CC(=S)Cl,-4.4
N/C(S)=C\CF.NC1=CON1CCl>>NC(=S)CCF.NC1=CON1CCl,-17.6
C[C@@H]1O[C@@H](O)N/C1=C\[SiH3]>>CC(O)/C(=C/[SiH3])NC=O,-2.8
C[C@@H]1O[C@@H](O)N/C1=C\[SiH3]>>CC1OC=N/C1=C\[SiH3].O,8.3
C[C@@H]1O[C@@H](O)N/C1=C\[SiH3]>>CC(O)C(=C/[SiH3])/N=C/O,8.8
COC1(C)CC=C1F>>C=C/C(F)=C(\C)OC,-7.3
COC1(C)CC=C1F>>C=O.CC1=C(F)CC1,9.6
COC1(C)CC=C1F>>C=CC(C)(F)C(C)=O,-32.3